Calculated reactions (electronic energies, gas phase; machine-learned potential)

reaction, barrier (kJ/mol)
COC(F)(Cl)N=O -> [O-][NH+]1COC1(F)Cl | 195 ± 9
COC(F)(Cl)N=O -> C=O.O/N=C(\F)Cl | 200 ± 9
COC(F)(Cl)N=O -> CN=O.O=C(F)Cl | 220 ± 2
COC(F)(Cl)N=O -> COC1(F)ON1Cl | 223 ± 2
COC(F)(Cl)N=O -> CCl.O=NC(=O)F | 292 ± 2
COC(F)(Cl)N=O -> CF.O=NC(=O)Cl | 312 ± 2